Isomers, calculated energies in kcal/mol (gas phase, electronic energies; best shapes found)

isomer,energy
N=C=CC=O,0.0
c1cnoc1,2.5 ± 0.3
[C-]#[N+]OC=C,65.5 ± 0.3

isomer,energy
CN/C(C)=N/S,0.0
C/C=N/SNC,12.0 ± 2.0
C=NC(C)NS,12.6 ± 2.0
CNC(C)N=S,26.8 ± 2.0

isomer,energy
CC1=NCONC(F)=N1,0.0
CC1N=CONC(F)=N1,6.6 ± 0.6
C=CN1CONC(F)=N1,33.7 ± 0.6
C=NC(C)/N=C(/F)N=O,34.2 ± 2.1
CC1N2CON=C(F)N12,40.5 ± 0.6

isomer,energy
CB(O)CCC(C)C,0.0
CCB(O)CC(C)C,1.9 ± 0.6
CB(CO)CC(C)C,46.2 ± 0.6

isomer,energy
COCC(C)(Cl)C=O,0.0
C=C(COC)C(O)Cl,6.0 ± 0.6
CC1(C(O)Cl)COC1,7.4 ± 0.6
COC[C@]1(C)O[C@@H]1Cl,18.3 ± 0.6

isomer,energy
CC(=O)/N=C/C(C)(Cl)CCS,0.0
C/C(=C/N=C(/O)CCl)CCS,8.8 ± 0.8
C[C@](Cl)(CCS)[C@@H]1CC(O)=N1,10.8 ± 0.8
C/C(O)=N\[C@H]1[C@@H](CS)[C@]1(C)Cl,13.2 ± 0.8
C=C(O)/N=C/C(C)(Cl)CCS,13.8 ± 0.8
C=C(O)[N-]CC(C)(Cl)CC=[SH+],61.5 ± 2.1